Calculated relative energies of isomers, kcal/mol (gas phase, no zero-point energy; best shapes found; ±0.5 kcal/mol)

N#CCC(=O)F < Fc1cnco1 < [C-]#[N+]CC(=O)F < O=C(F)C1C=N1 < [C-]#[N+]/C=C(\O)F < O=C1[C@@H]2[C@@H](F)N12
0.0, 18.1, 23.4, 38.7, 40.7, 58.5

CC1S/C1=C(\N)C#N < C=CC(=N)C(N)=C=S < CC1=NC/1=C(\N)C=S < CC1N=C1C(=N)C=S < CC1N=C1C(N)=C=S
0.0, 15.8, 31.5, 33.3, 37.6

C[C@@H]1C(=O)CC[C@H](C)C1(C)C < CC1=C(O)CCC(C)C1(C)C < CCC(C)C(C)(C)C(C)=C=O
0.0, 5.4, 23.1

CCOC(C)(C#N)C#CC=O < CCOC1(C#N)CC1=C=CO < CCOC1(C)C(=N)C1=C=C=O
0.0, 22.8, 41.9

C=C(CO)N(C)N < CN1NC1(C)CO < C[C-](CO)[N+](C)=N < C/N=[NH+]/[C-](C)CO
0.0, 0.9, 9.4, 12.4

CC[Si](C)(C)/[O+]=C(/C)O < CC(=[OH+])OC[Si](C)(C)C < CC(=O)[OH+]C[Si](C)(C)C < C=C(O)[OH+]C[Si](C)(C)C
0.0, 35.3, 54.3, 75.1